Calculated reaction energies (gas phase, electronic energies; relative to separate molecules; products apart, ions in contact; from a machine-learned potential)

CP(C)BCCl
→ CPCBCCl: ΔE 0 ± 1 kcal/mol
→ CP(C)CBCl: ΔE -31 ± 1 kcal/mol
→ CPB(C)CCl: ΔE -7 ± 1 kcal/mol
→ CB(Cl)P(C)C: ΔE -39 ± 1 kcal/mol

---

NC(=O)CCN=O
→ NC1(O)CC=NO1: ΔE -7 ± 1 kcal/mol
→ N/C([O-])=C/C[NH+]=O: ΔE 33 ± 1 kcal/mol  ([1,3] hydrogen shift)
→ N=C(O)CCN=O: ΔE 13 ± 1 kcal/mol  ([1,3] hydrogen shift)
→ NC1=CCN(O)O1: ΔE 38 ± 1 kcal/mol
→ NC(=O)C/C=N/O: ΔE -14 ± 1 kcal/mol  ([1,3] hydrogen shift)
→ N/C(O)=C\CN=O: ΔE 21 ± 1 kcal/mol  ([1,3] hydrogen shift)
→ N/C(O)=C/CN=O: ΔE 21 ± 1 kcal/mol  ([1,3] hydrogen shift)

---

N=C1C=NCO1.[c-]1cccc[nH+]1
→ NC1=C[N-]CO1.c1cccc[n+]#1: ΔE 20 ± 2 kcal/mol  (hydrogen transfer between molecules)
→ N=C1OC=N[C@@H]1[C@@H]1CC=C[C]N1: ΔE -6 ± 1 kcal/mol  (addition)

---

CC1(O)CCS1.NPC#CCO
→ CC1(O/C(=C/CO)PN)CCS1: ΔE -23 ± 1 kcal/mol  (addition)

---

C#CCCC(N=O)C(N)=O
→ C#CCC/C=N/O.N=C=O: ΔE 0 ± 1 kcal/mol  (loss of isocyanic acid)
→ C#CCC/C=N\O.N=C=O: ΔE 0 ± 1 kcal/mol  (loss of isocyanic acid)
→ C#CCCC(N=O)C(=N)O: ΔE 13 ± 1 kcal/mol  ([1,3] hydrogen shift)
→ C#CCCC1=NOC1(N)O: ΔE 10 ± 1 kcal/mol
→ C#CC=C.N/C(O)=C/N=O: ΔE 29 ± 1 kcal/mol
→ N[C@@]1(O)C=C=CC[C@H]1N=O: ΔE 33 ± 1 kcal/mol

---

C=C1N=CCC1N
→ C=C1[N-]C=CC1[NH3+]: ΔE 42 ± 1 kcal/mol  ([1,3] hydrogen shift)
→ C=C/N=C1/CC1N: ΔE 41 ± 1 kcal/mol  ([1,5] shift of a group)
→ CC1=NC=CC1N: ΔE -1 ± 1 kcal/mol  ([1,5] hydrogen shift)
→ C=C1[N-]CCC1=[NH2+]: ΔE 38 ± 2 kcal/mol  (hydrogen shift)
→ C=C(C=N)/N=C\C: ΔE 13 ± 1 kcal/mol
→ C=C/N=C\CC=N: ΔE 19 ± 1 kcal/mol

---

C=N/C(P)=C(/O)S
→ C=[NH+]/C(P)=C(/O)[S-]: ΔE -1 ± 1 kcal/mol  ([1,4] hydrogen shift)
→ C/N=C(/P)C(O)=S: ΔE -4 ± 1 kcal/mol  ([1,5] hydrogen shift)
→ C/N=C(\[PH-])C(O)=[SH+]: ΔE 24 ± 2 kcal/mol  ([1,4] hydrogen shift)
→ CNC(=P)C(O)=S: ΔE -16 ± 1 kcal/mol
→ C=NC(P)=C=O.S: ΔE 22 ± 1 kcal/mol  (loss of hydrogen sulfide)
→ OC1=C(P)NCS1: ΔE -8 ± 1 kcal/mol

---

CN/C(PN)=C(\C)N
→ CNC(=P)C(C)=N.N: ΔE 11 ± 1 kcal/mol  (loss of ammonia)
→ C[NH2+]/C(=P\N)[C-](C)N: ΔE 30 ± 1 kcal/mol  ([1,3] hydrogen shift)